Isomers, calculated energies in kcal/mol (gas phase, no zero-point energy; best shapes found; from a machine-learned potential, ±0.7 kcal/mol)

isomer,energy
N=C1NN2SSN=C2N1N,0.0
N#CN(N)C1=NSSN1N,14.6
N#CN(N)/C(N=S=S)=N/N,19.6
N#CN(N)C12NSSN1N2,35.3